[R]C(=C)C1CO1 (ring opening): computed barriers against R (gas phase, no zero-point energy; closed-shell steps only; lowest routes found; from a machine-learned potential)

R = methoxy: C=C(OC)C1CO1 → C=[O+][CH-]C(=C)OC

| R | barrier (kcal/mol) | reaction energy (kcal/mol) |
|---|---|---|
| methoxymethyl | 57.3 ± 2.0 | 39.6 ± 0.3 |
| hydroxy | 58.6 ± 0.3 | 41.1 ± 0.2 |
| 2-oxopropyl | 57.5 ± 0.4 | 38.3 ± 0.4 |
| H | 50.6 ± 2.0 | 37.6 ± 2.0 |
| methylsulfinyl | 56.9 ± 0.6 | 39.3 ± 0.6 |
| propynyl | 51.9 ± 2.0 | 39.8 ± 2.0 |
| chloro | 55.9 ± 0.5 | 39.9 ± 0.4 |
| methyl | 56.5 ± 2.0 | 37.8 ± 0.2 |
| hydroxymethyl | 58.2 ± 0.3 | 41.3 ± 0.3 |
| trifluoromethyl | 56.3 ± 0.7 | 39.2 ± 0.6 |
| isopropyl | 56.6 ± 0.4 | 38.5 ± 0.3 |
| cyanomethyl | 57.3 ± 0.6 | 38.0 ± 0.6 |
| formyl | 55.9 ± 2.0 | 38.2 ± 0.3 |
| vinyl | 57.5 ± 0.3 | 40.8 ± 0.3 |
| methoxy | 58.1 ± 0.3 | 39.5 ± 0.3 |